Calculated relative energies of isomers, kcal/mol (electronic energies, gas phase; best shapes found; ±0.8 kcal/mol)

C=CC(C)(OC)OC=O < CO[C@@]1(OC=O)C[C@@H]1C < C[C@H]1C[C@]1(O)OCC=O
0, 8, 15

NO[C@@]1(F)C(F)=C(N)C[C@@H]1O < C/C(N)=C(/F)C(F)(C=O)ON < NO[C@]1(F)[C@@H]2C[C@@](N)(O2)[C@@H]1F < NO[C@]1(F)[C@@H]2C[C@H](N)[C@@]1(F)O2 < NO/C(F)=C(/F)C(N)CC=O
0, 17, 18, 22, 25